Computed reactions and their energies (gas phase, electronic energies; reactants and products apart; closed-shell steps only; ±0.03 eV)

Start: C#CC(=S)C(O)(Cl)CN
  C#CC(=S)C(=O)CN.Cl   ΔE +0.56 eV  (loss of hydrogen chloride)
  C#C[C@]1(S)NC[C@]1(O)Cl   ΔE +0.60 eV
  C=C=C=S.NCC(=O)Cl   ΔE +0.42 eV
  C=C=C([S-])C(O)(Cl)C=[NH2+]   ΔE +0.77 eV  ([1,5] hydrogen shift)
  C#CC(=S)C(O)Cl.C=N   ΔE +1.19 eV

Start: CC/C=N/C=C\Cl
  CC[C@H]1N=C[C@H]1Cl   ΔE +0.30 eV  (ring closure (ring of 4))
  CCC#[N+][CH-]CCl   ΔE +1.20 eV  ([1,4] hydrogen shift)
  C/C=C/N/C=C\Cl   ΔE 0.00 eV  ([1,3] hydrogen shift)
  ClC/C=N\C1CC1   ΔE +0.54 eV
  ClC/C=N/C1CC1   ΔE +0.37 eV

Start: CCCC(=C=O)SC
  CSC1CCCC1=O   ΔE -0.92 eV
  C=S.CCCC#CO   ΔE +2.51 eV
  C=S.CCCC=C=O   ΔE +1.23 eV
  C=CC.CSC#CO   ΔE +2.53 eV  (loss of propene)
  CSC1=C(O)CCC1   ΔE -0.61 eV

Start: C=C1C[C@H](Br)[C@H]1Cl
  Br.C=C1CC=C1Cl   ΔE +0.95 eV  (loss of hydrogen bromide)
  Br.C=C1C=CC1Cl   ΔE +1.02 eV  (loss of hydrogen bromide)
  C=C1C=C(Br)C1.Cl   ΔE +0.89 eV  (loss of hydrogen chloride)
  C=C1C[C@@H]1[C@H](Cl)Br   ΔE +0.70 eV

Start: COCC(S)Br.S=C1C=CO1
  COC[C@H](Br)S[C@@]1(S)C=CO1   ΔE -0.67 eV  (addition)

Start: CCC(C)/C(C#N)=C(/C)F
  C=C(F)C(=C=N)C(C)CC   ΔE +1.30 eV  ([1,5] hydrogen shift)
  CC[C@H](C)[C@@]1(C#N)C[C@H]1F   ΔE +0.67 eV
  C[C@H]1CC[C@@](C)(F)[C@H]1C#N   ΔE -0.59 eV
  C[C@H]1CC[C@@](C)(F)C1=C=N   ΔE +0.45 eV

Start: C1=C2[CH-][NH+]12.OC12C=CN1C2
  O[C@]12C[C@H]([C@]34C=[N+]3[CH-]4)N1C2   ΔE -3.03 eV  (addition)
  O[C@]12C[C@H]([C@@]34C=[N+]3[CH-]4)N1C2   ΔE -3.03 eV  (addition)
  O[C@]12CN1C[C@H]2[C@@]12C=[N+]1[CH-]2   ΔE -2.89 eV  (addition)

Start: CC#CC(=O)S.F[C@H]1CN2C[C@@H]12
  CC(=C=C(O)S)[C@]1(F)CN2C[C@H]21   ΔE -0.36 eV  (addition)